Isomers by computed energy, kcal/mol (gas phase, no zero-point energy; best shapes found; from a machine-learned potential)

C=C=C(O)/C(C)=C/C < C=C=C(O)C(=C)CC < C=C1C(=O)C1(C)CC < C=C(CC)OC#CC ≈ CC#CO/C(C)=C\C < C=C=C1OC1(C)CC
0, 1 ± 1, 10 ± 1, 17 ± 1, 17 ± 1, 21 ± 1

C=N/C=C\N=C(\O)CC < C/C=C(\O)N1C=CNC1 < C=NC/C=N/C(O)=C/C
0, 8 ± 1, 13 ± 1

CC[C@@H](C)[Si@H](N)C=N < CC[C@H]1C[C@H](N)[Si@H]1N < CCC(CCN)[SiH]=N < CCCCC(N)[SiH]=N
0, 3 ± 1, 29 ± 1, 30 ± 1

C=C1N=C(C)C(C[SiH3])=C1C ≈ C=C1N=C(C)C(C)=C1C[SiH3] < C=C1[C]N=C(C)C1(C)C[SiH3] < CC1=NC2=C(C2)C1(C)C[SiH3] < CC1(C)N=C2CC2=C1C[SiH3] < CC1=C2CC2=NC1(C)C[SiH3]
0, 0, 75 ± 2, 77 ± 1, 79 ± 1, 81 ± 1

FC1OCCO1 < FC1CCOO1 < FOC1CCO1
0, 55 ± 1, 95 ± 1

CC(C)=C1N=CC(=N)O1 < CC(C)=C=NCN=C=O < C=C(C)/C(=N\C)OC#N < CC1(C)CN=C1OC#N < C=NC(OC#N)=C(C)C
0, 17 ± 1, 30 ± 1, 34 ± 1, 37 ± 1

CCC1CC=C/C1=C(\F)S < CC[C@H]1C[C@@H]1/C=C/C(F)=S < CC[C@H]1C[C@@H]1/C=C\C(F)=S < C=C(/C=C\C=C(\F)S)CC < C/C=C/C/C=C/C=C(/F)S < C/C=C/C/C=C/C=C(\F)S < CC[C@H]1C[C@@H]1C=C=C(F)S
0, 13 ± 1, 16 ± 1, 18 ± 1, 19 ± 1, 20 ± 1, 43 ± 1

CCC1=C(C)C(=O)SCN1 < C=N/C(CC)=C(/C)C(=O)S < CC/C(=N/CS)C(C)=C=O
0, 23 ± 1, 30 ± 1

C=C(C=O)C(C)=N < C=C1C(C)=NC1O < C=C=C(C)/N=C/O < C=C=C(C)/N=C\O
0, 16 ± 1, 18 ± 1, 19 ± 1

CC(C)C/C(N)=N/C(C)C < CC(=N)N(C(C)C)C(C)C < C=C(N)N(C(C)C)C(C)C < C=C([NH-])[NH+](C(C)C)C(C)C
0, 8 ± 1, 19 ± 1, 49 ± 1